Isomers, calculated energies in kJ/mol (gas phase, electronic energies; best shapes found; ±3 kJ/mol)

| isomer | energy |
|---|---|
| C=C(OC)N(C)CC=O | 0 |
| C=C(OC)N(C)/C=C/O | 34 |
| CO/C(C)=[N+](C)/C=C/[O-] | 80 |

| isomer | energy |
|---|---|
| CC1=C(C)NC(C)NCC1 | 0 |
| C/C=N/C(C)=C(/C)CCN | 47 |
| CC1=N[C@@H](C)[C@@]1(C)CCN | 56 |